Computed barriers and reaction energies (electronic energies, gas phase; reactants and products apart; closed-shell steps only; ±0.6 kcal/mol)

C[CH2:1][CH:2](c1ccccc1)[CH:3]=O → C[CH3:1].O=[C:3]=[CH:2]c1ccccc1 (loss of ethane): broken C1–C2, C3–H4; formed C1–H4; barrier 76 kcal/mol   energy change 20 kcal/mol

C=C(O)CCC/[N:1]=C/[SH:2] → C=C(O)CCC[NH:1]C=[S:2] ([1,3] hydrogen shift): broken S2–H3; formed N1–H3; barrier 35 kcal/mol   energy change -9 kcal/mol

CP(C)(C)=[CH2:2].C[C:1](=O)OO → C[P+](C)(C)[CH2:2][C:1](C)([O-])OO (addition): formed C1–C2; barrier 0 kcal/mol   energy change -10 kcal/mol

O=[C:1](C[SiH3])[O:2]O.[ClH:3] → O=[C:1](C[SiH3])[Cl:3].O[OH:2] (exchange): broken C1–O2, Cl3–H4; formed C1–Cl3, O2–H4; barrier 31 kcal/mol   energy change 13 kcal/mol

O=C(C[SiH3:1])OO.[ClH:2] → O=C(C[SiH2:1][Cl:2])OO.[H:3][H:4] (exchange): broken Si1–H3, Cl2–H4; formed Si1–Cl2, H3–H4; barrier 37 kcal/mol   energy change -19 kcal/mol

O=C(OO)[CH2:1][SiH3:2].[ClH:3] → O=C(OO)[CH3:1].[SiH3:2][Cl:3] (exchange): broken C1–Si2, Cl3–H4; formed C1–H4, Si2–Cl3; barrier 49 kcal/mol   energy change -23 kcal/mol

C[S:1]CC(=O)OO.[N-]=[N+:3]=[CH2:2] → C[S+:1](CC(=O)OO)[CH2-:2].N#[N:3] (substitution at carbon): broken C2–N3; formed S1–C2; barrier 27 kcal/mol   energy change -19 kcal/mol

CSC[C:1](OO)=[O:2].[N+](=[CH2:3])=[N-:4] → CSC[C:1]1(OO)[O:2][CH2:3]N=[N:4]1 ([3+2] cycloaddition): formed C1–N4, O2–C3; barrier 30 kcal/mol   energy change -9 kcal/mol

C=[N+]=[N-:4].CSCC(=[O:1])[O:2][OH:3] → C=N[N:4]=[O:3].CSCC([OH:1])=[O:2] (exchange): broken O2–O3, O3–H5; formed O1–H5, O3–N4; barrier 32 kcal/mol   energy change -31 kcal/mol

C=[N+]=[N-:3].CSC[C:1](=O)[O:2]O → C=N[N:3]([C:1](=O)CSC)[O:2]O (two become one): broken C1–O2; formed C1–N3, O2–N3; barrier 49 kcal/mol   energy change 13 kcal/mol

CC/C(=C(\F)[NH2:3])[NH:1][NH2:2] → CCC(C(F)=[NH:3])=[NH:1].[NH3:2] (loss of ammonia): broken N1–N2, N3–H4; formed N2–H4; barrier 35 kcal/mol   energy change -21 kcal/mol

CC/C(NN)=[C:1](/[NH2:2])[F:3] → CCC(NN)=[C:1]=[NH:2].[FH:3] (loss of hydrogen fluoride): broken C1–F3, N2–H4; formed F3–H4; barrier 58 kcal/mol   energy change 24 kcal/mol

CC/C(=C(\F)[NH2:2])[NH:1]N → CC/C(C(F)=[NH:2])=[N:1]\N.[H:3][H:4] (loss of hydrogen): broken N1–H3, N2–H4; formed H3–H4; barrier 67 kcal/mol   energy change 14 kcal/mol

C/[C:3](=C\[OH:4])C(NN)=[C:2]=[CH2:1] → C[C:3]1(C=[O:4])C(NN)=[C:2]1[CH3:1] (rearrangement): broken O4–H5; formed C1–H5, C2–C3; barrier 58 kcal/mol   energy change 4 kcal/mol

C=C=C(NN)/[C:1](C)=C/[OH:2] → C=C=C(NN)[CH:1](C)C=[O:2] ([1,3] hydrogen shift): broken O2–H3; formed C1–H3; barrier 69 kcal/mol   energy change -5 kcal/mol

O[C@@H](F)C[C@@H]([NH2:1])[SH:2] → O[C@@H](F)C[C@@H]([NH3+:1])[S-:2] ([1,3] hydrogen shift): broken S2–H3; formed N1–H3; barrier 32 kcal/mol   energy change 21 kcal/mol

N[C@@H](S)C[C@@H:1]([OH:2])[F:3] → NC(S)C[CH:1]=[O:2].[FH:3] (loss of hydrogen fluoride): broken C1–F3, O2–H4; formed F3–H4; barrier 47 kcal/mol   energy change 11 kcal/mol

N[C@@H:1]([SH:2])[CH2:3][C@@H](O)F → N/[CH:1]=[CH:3]/C(O)F.[SH2:2] (loss of hydrogen sulfide): broken C1–S2, C3–H4; formed S2–H4; barrier 53 kcal/mol   energy change 19 kcal/mol

N[C@@H](S)[CH2:1][C@@H:2](O)[F:3] → NC(S)/[CH:1]=[CH:2]/O.[FH:3] (loss of hydrogen fluoride): broken C1–H4, C2–F3; formed F3–H4; barrier 61 kcal/mol   energy change 21 kcal/mol

N[C@@H](S)[CH2:1][C@H:2](F)[OH:3] → NC(S)/[CH:1]=[CH:2]/F.[OH2:3] (loss of water): broken C1–H4, C2–O3; formed O3–H4; barrier 80 kcal/mol   energy change 24 kcal/mol

N[C@@H](S)[CH2:1][C@H:2](F)[OH:3] → NC(S)/[CH:1]=[CH:2]\F.[OH2:3] (loss of water): broken C1–H4, C2–O3; formed O3–H4; barrier 81 kcal/mol   energy change 24 kcal/mol